Easiest reactions found, calculated (electronic energies, gas phase; reactants and products apart; closed-shell steps only; from a machine-learned potential)

**CC1=C(C)SC(O)NN1**
- CC(=N)C(C)=S.N=CO: barrier 32.4 ± 0.7 kcal/mol; energy change -3.8 ± 0.6 kcal/mol  (retro-[4+2] cycloaddition)
- CC(=S)C(C)NNC=O: barrier 33.1 ± 0.7 kcal/mol; energy change -3.3 ± 0.6 kcal/mol
- C/C(S)=C(\C)NNC=O: barrier 39.4 ± 0.6 kcal/mol; energy change -2.8 ± 0.6 kcal/mol
- C/C(NN)=C(\C)SC=O: barrier 49.4 ± 0.6 kcal/mol; energy change 5.2 ± 0.6 kcal/mol
- CC(=S)C(C)N/N=C\O: barrier 53.0 ± 0.7 kcal/mol; energy change 3.3 ± 0.6 kcal/mol
- CC(=S)C(C)N/N=C/O: barrier 55.7 ± 0.7 kcal/mol; energy change 5.8 ± 0.6 kcal/mol

**C=C1[SiH2]C1F.CNCOSN**
- CN(COSN)C[C@H]1[SiH2][C@@H]1F: barrier 33.1 ± 0.8 kcal/mol; energy change -26.9 ± 0.8 kcal/mol  (addition)
- CNCOSN[C@]1(C)[SiH2][C@H]1F: barrier 53.6 ± 0.8 kcal/mol; energy change -27.0 ± 0.8 kcal/mol  (addition)

**CC1=C(Cl)NN=C1.SC1=C2CC2=CO1**
- C[C@]12C=NN[C@@]1(Cl)[C@]1(S)O[C@H]2C2=C1C2: barrier 30.8 ± 1.0 kcal/mol; energy change 1.2 ± 1.0 kcal/mol  ([4+2] cycloaddition)
- C[C@]1([C@]23CC2=CO[C@H]3S)C=NN=C1Cl: barrier 45.6 ± 1.0 kcal/mol; energy change -10.8 ± 1.0 kcal/mol  (addition)

**CP1CCC(C)(C)C1OC=O**
- CP1CCC(C)(C)C1O.[C-]#[O+]: barrier 70.0 ± 0.8 kcal/mol; energy change 11.6 ± 0.8 kcal/mol  (loss of carbon monoxide)
- CP(C=O)CCC(C)(C)C=O: barrier 89.5 ± 0.8 kcal/mol; energy change 20.5 ± 0.8 kcal/mol
- CP1CC[C@](C)(CC=O)[C@@H]1O: barrier 90.3 ± 0.8 kcal/mol; energy change 12.5 ± 0.8 kcal/mol
- C[C@H]1O[C@@H]2P(CCC2(C)C)O1: barrier 90.3 ± 0.8 kcal/mol; energy change -6.8 ± 0.8 kcal/mol

**BOC1CCC(=C)S1**
- BO/C=C/CC(=C)S: barrier 71.4 ± 2.1 kcal/mol; energy change 21.4 ± 0.6 kcal/mol
- BO/C=C/CC(C)=S: barrier 77.1 ± 0.6 kcal/mol; energy change 16.6 ± 0.6 kcal/mol
- BO[C-]1CCC(C)=[S+]1: barrier 79.6 ± 0.6 kcal/mol; energy change 44.0 ± 0.6 kcal/mol  ([1,4] hydrogen shift)
- BOC(=S)CCC=C: barrier 83.3 ± 0.7 kcal/mol; energy change 13.7 ± 0.6 kcal/mol
- C=CO[BH2-][S+]=C1CC1: barrier 85.4 ± 0.6 kcal/mol; energy change 54.2 ± 0.6 kcal/mol
- BOC(S)CC=C=C: barrier 91.9 ± 0.6 kcal/mol; energy change 34.0 ± 0.6 kcal/mol

**CCC#C/C(C=O)=C/N**
- CCC#C/C(C=N)=C/O: barrier 9.3 ± 0.6 kcal/mol; energy change 6.3 ± 0.6 kcal/mol  ([1,5] hydrogen shift)
- NCC(=C=C1CC1)C=O: barrier 93.0 ± 2.1 kcal/mol; energy change 31.9 ± 0.6 kcal/mol

**C=NOC(=S)C=O**
- C#N.O=CC(=O)S: barrier 26.6 ± 0.5 kcal/mol; energy change -34.6 ± 0.5 kcal/mol  (loss of hydrogen cyanide)
- C=NSC(=O)C=O: barrier 32.6 ± 2.1 kcal/mol; energy change -28.7 ± 0.5 kcal/mol  ([1,3] shift of a group)
- C=NOC1SC1=O: barrier 57.6 ± 0.5 kcal/mol; energy change 8.7 ± 0.5 kcal/mol

**C/C=C1/CC(=C=O)C1=O**
- CCC(=C=O)C=C=C=O: barrier 92.0 ± 0.5 kcal/mol; energy change 12.8 ± 0.5 kcal/mol